Addition, calculated (gas phase, no zero-point energy; relative to separate molecules; closed-shell steps only; machine-learned potential, ±0.8 kcal/mol)

(barrier, reaction energy; kcal/mol)
CC=S.N#Cc1ccco1 → C=CS[C@@H]1C=CO[C@H]1C#N: 36.8, 0.0
CC1(C)C=N1.N=C=NC1CN1 → CC1(C)N[C@@H]1N=C=N[C@H]1CN1: 38.4, -28.2
CC#CPO.Cln1cccn1 → CC(=C=PO)C1CC=NN1Cl: 39.1, -8.6
CN=C=C(F)Cl.NC1CC=NC1 → C/N=C(/[C@@H](F)Cl)N1C=C[C@H](N)C1: 41.0, -41.3
C/C=C\CCO.N/C=N/OCO → CCC(CCO)N(C=N)OCO: 45.1, -15.5
C=CNCON.N=C([SiH3])PN → CC(NCON)NPC(=N)[SiH3]: 46.0, -15.3